Easiest reactions found, calculated (gas phase, electronic energies; products apart, ions in contact; closed-shell steps only; machine-learned potential)

**CC1(CF)N=NC(=O)S1**

| product | barrier (kcal/mol) | reaction energy (kcal/mol) |
|---|---|---|
| Cc1sc([O-])n[n+]1CF | 49.7 ± 0.6 | -2.9 ± 0.7 |
| C/C(=N/N=C=O)SCF | 70.1 ± 0.6 | +8.4 ± 0.6 |

* * *

**CNC(CO)NN**

| product | barrier (kcal/mol) | reaction energy (kcal/mol) |
|---|---|---|
| CN.N/N=C/CO | 56.5 ± 0.5 | +11.3 ± 0.5 |
| C=C(NC)NN.O | 78.8 ± 0.5 | +4.5 ± 0.5 |

* * *

**C/C(S)=C(\Cl)C(N)=S**

| product | barrier (kcal/mol) | reaction energy (kcal/mol) |
|---|---|---|
| C/C(S)=C(\Cl)C(=N)S | 43.5 ± 0.6 | +14.0 ± 0.6 |
| C=C(S)/C(Cl)=C(/N)S | 54.9 ± 0.6 | +18.9 ± 0.6 |
| CC1SSC(N)=C1Cl | 55.4 ± 0.6 | -2.2 ± 0.6 |
| CC(=[SH+])C(Cl)C(=N)[S-] | 71.3 ± 0.6 | +55.0 ± 2.1 |
| C[C@H](S)[C@@]1(Cl)SC1=N | 72.1 ± 0.6 | +22.0 ± 0.6 |
| C.NC(=S)C(Cl)=C=S | 105.3 ± 0.6 | +25.4 ± 0.6 |

* * *

**CC(C)(C=O)C(N)NO**

| product | barrier (kcal/mol) | reaction energy (kcal/mol) |
|---|---|---|
| CC1(C)[C@@H](N)NO[C@H]1O | 38.5 ± 0.7 | -5.7 ± 0.6 |
| CC1(C)[C@H](NO)N[C@@H]1O | 52.2 ± 0.6 | +10.2 ± 0.6 |
| CC(C)(C=O)/C=N/O.N | 54.9 ± 0.7 | +6.8 ± 0.6 |
| CC(C)(C=O)C(=N)N.O | 63.5 ± 0.6 | -34.2 ± 0.6 |

* * *

**CC(C)(C)[O+]=C=CCOc1ccccc1**

| product | barrier (kcal/mol) | reaction energy (kcal/mol) |
|---|---|---|
| C#CCOc1ccccc1.C[O+]=C(C)C | 113.7 ± 2.1 | +27.4 ± 0.7 |

* * *

**COCN(C)C(C)(C)C**

| product | barrier (kcal/mol) | reaction energy (kcal/mol) |
|---|---|---|
| C.C=C(C)N(C)COC | 96.2 ± 0.7 | +14.3 ± 0.6 |
| C.CN(C=O)C(C)(C)C | 98.8 ± 0.7 | -18.5 ± 0.6 |
| CCN(CO)C(C)(C)C | 114.5 ± 2.1 | -9.4 ± 0.6 |

* * *

**COB(C)C1(C)CC1=S**

| product | barrier (kcal/mol) | reaction energy (kcal/mol) |
|---|---|---|
| COB(C)SC1=C(C)C1 | 28.6 ± 0.6 | +1.0 ± 0.7 |
| C=C(CC=S)B(C)OC | 49.1 ± 0.6 | -9.8 ± 0.6 |
| COB(C)C(C)C=C=S | 55.9 ± 2.1 | -7.6 ± 0.6 |
| C=C1CC1=S.CBOC | 64.1 ± 0.7 | +46.3 ± 0.6 |
| COB(C)/C(C)=C\C=S | 66.1 ± 2.1 | -15.2 ± 0.6 |

* * *

**CC#C/C(=C(\C)C=N)C(C)C**

| product | barrier (kcal/mol) | reaction energy (kcal/mol) |
|---|---|---|
| CC#CC(=C(C)C)/C(C)=C\N | 45.1 ± 0.8 | -0.8 ± 0.8 |
| CC#C[C@]1([C@@H](C)C=N)C[C@@H]1C | 83.3 ± 2.1 | +11.6 ± 0.8 |